Computed activation energies (gas phase, electronic energies; machine-learned potential)

**C[C@H]1O[C@H]2COC[Si@@]12Cl**

| product | barrier (kcal/mol) |
|---|---|
| C=CO[C@H](C)[Si@]1(Cl)CO1 | 43.4 ± 0.6 |
| C=COC[Si@]1(Cl)O[C@@H]1C | 54.8 ± 0.7 |
| C[C@H](Cl)[Si@@]12COC[C@@H]1O2 | 56.6 ± 0.7 |
| C=C[Si@]1(Cl)COC[C@@H]1O | 58.6 ± 0.6 |
| C[C@@H](O)[Si@@]1(Cl)C=COC1 | 61.2 ± 0.7 |

**C[C@]12CS[C@@]1(C#CF)C2**

| product | barrier (kcal/mol) |
|---|---|
| C=C1CSC(=C=CF)C1 | 25.6 ± 0.6 |
| CC1=CSC(=C=CF)C1 | 49.3 ± 0.6 |
| CC1(CS)C=C1C#CF | 54.7 ± 2.1 |

**NP1C=CCOC1**

| product | barrier (kcal/mol) |
|---|---|
| C=C/C=P\N.C=O | 47.8 ± 0.5 |
| C1=COCP=C1.N | 50.8 ± 0.6 |
| C1=CP=COC1.N | 65.0 ± 0.5 |
| C=CCP(N)C=O | 70.5 ± 0.5 |
| C1CC2NP2CO1 | 76.9 ± 0.5 |
| C=CCOCP=N | 81.4 ± 0.5 |
| COC/C=C\P=N | 91.7 ± 0.5 |

**C/N=C/ON1C=N1**

| product | barrier (kcal/mol) |
|---|---|
| CN(C=O)C1N=N1 | 5.4 ± 0.5 |
| C/N=C/OC1N=N1 | 23.2 ± 0.5 |
| C1=NN1.CN=C=O | 28.4 ± 0.5 |
| C1N=N1.CN=C=O | 29.3 ± 0.5 |